Computed reactions, easiest found (gas phase, no zero-point energy; products apart; closed-shell steps only; machine-learned potential, ±0.03 eV)

Start: C=C(CC)C(C)(O)[SiH2]F

| product | barrier (eV) | reaction energy (eV) | kind |
|---|---|---|---|
| C=C(CC)[C@H](C)[Si@H](O)F | 1.82 | -2.22 |  |
| CC/C(C[SiH2]F)=C(/C)O | 2.51 | -0.41 | [1,3] shift of a group |
| CC[C@]1(C)O[C@]1(C)[SiH2]F | 2.80 | +0.27 |  |
| CC[C@]1(C)O[C@@]1(C)[SiH2]F | 2.93 | +0.25 |  |
| C.C=C(CC)C(=O)[SiH2]F | 3.73 | +0.34 | loss of methane |
| C=CCC.CC(=O)[SiH2]F | 3.82 | +0.68 |  |

Start: N[C@H]1CC[C@H]2OCC=C12

| product | barrier (eV) | reaction energy (eV) | kind |
|---|---|---|---|
| C=C[C@@H]1C(=O)CC[C@@H]1N | 2.65 | -0.52 |  |
| C1=CC2=CCOC2C1.N | 3.16 | +0.54 | loss of ammonia |
| NC1CC=C/C1=C\CO | 3.24 | +0.05 |  |
| C=CC1OCC/C1=C\N | 3.35 | +0.39 |  |
| CCC(N)c1ccoc1 | 3.44 | -0.42 |  |
| CCC1OCC=C1C=N | 4.14 | +0.03 |  |
| N=CCCC1C=CCO1 | 4.29 | +0.28 |  |